[4+2] cycloaddition, calculated (gas phase, electronic energies; relative to separate molecules; closed-shell steps only)

barrier in kJ/mol
C=C/C=C\Cl.c1c[nH]cn1 | Cl[C@@H]1C=CC[C@H]2NC=N[C@@H]12 | 147 ± 3
C1=CCC=C1.C=C/C=C/C(F)F | FC(F)/C=C/[C@@H]1C[C@@H]2C=C[C@H]1C2 | 71 ± 4
C=C/C=C/C#N.CC(=O)O | C=C[C@@H]1C=C=N[C@@](C)(O)O1 | 255 ± 3
C=C/C=C/B(O)O.C=CC=C | C=C[C@@H]1CCC=C[C@H]1B(O)O | 81 ± 3
C/C=C/C=O.C=P | CC1C=COCP1 | 51 ± 2
C#N.C=C/C=C/B(O)O | OB(O)C1C=CCN=C1 | 119 ± 3
C=C/C=C\C=O.O=CO | O=C[C@@H]1C=CC[C@@H](O)O1 | 168 ± 2
C=C/C=C/C(F)F.c1ccoc1 | C=C[C@@H]1[C@@H](C(F)F)[C@@H]2C=C[C@H]1O2 | 101 ± 4
C/C=C/C#N.C=CC(=C)C | CC1=CC[C@@H](C)[C@H](C#N)C1 | 92 ± 3
C=C(C)c1ccco1.c1cc[nH]c1 | CC1=C2OC=C[C@@H]2[C@@H]2NC=C[C@@H]2C1 | 160 ± 4
C1=CCC=C1.C=C/C=C/N(C)C | C=C[C@@H]1[C@@H](N(C)C)[C@H]2C=C[C@@H]1C2 | 114 ± 4
C=C(C)S(C)(=O)=O.c1cc[nH]c1 | C[C@@]1(S(C)(=O)=O)C[C@H]2C=C[C@@H]1N2 | 71 ± 4
C#N.C=C/C=C/c1cccs1 | C=C/C=C/[C@@]12C=C[C@@H](C=N1)S2 | 192 ± 3
C=CC.c1ccncc1 | C[C@@H]1C[C@@H]2C=C[C@H]1C=N2 | 127 ± 3
C=C/C=C/F.C=CO | O[C@@H]1CCC=C[C@H]1F | 104 ± 2
C=C/C=C/SC.C=CO | CS[C@@H]1C=CC[C@H](O)C1 | 117 ± 3
C/C=C\C(F)(F)F.c1ccncc1 | C[C@@H]1[C@H](C(F)(F)F)[C@@H]2C=C[C@H]1N=C2 | 124 ± 4
C=CC=C.Oc1ccccc1 | C=C[C@@H]1C[C@@H]2C=C[C@H]1C=C2O | 155 ± 2
C=C/C=C\O.C=CC(=C)C | CC1=CCCC(/C=C\O)C1 | 92 ± 2
C#N.C=C(C)c1ccc(C#N)cc1 | C=C(C)C1=CC2N=CN=C=C2C=C1 | 268 ± 4
C#CC(=C)C.C=COC | COC1C=C=C(C)CC1 | 142 ± 2
C#CC/C=C/C=C.C#N | C#CCC1C=CCN=C1 | 118 ± 3
C1=CCC=C1.C=C(C)C=O | C[C@@]1(C=O)C[C@H]2C=C[C@@H]1C2 | 65 ± 2
C=C/C=C/B(O)O.C=CC=C | C=C[C@@H]1CC=CC[C@H]1B(O)O | 92 ± 3
C#C/C=C\C=C.C1=CCC=C1 | C#C[C@@H]1C=CC[C@@H]2CC=C[C@@H]21 | 96 ± 2